Computed reactions, easiest found (gas phase, electronic energies; relative to separate molecules; products apart, ions in contact; closed-shell steps only; machine-learned potential)

product, barrier, reaction energy (kJ/mol)

C=C=C(F)C1(Br)CCC(=O)O1
C=C=C(F)C(=O)CCC(=O)Br	136 ± 3	27 ± 3
Br.C=C=C(F)C1=CCC(=O)O1	147 ± 3	70 ± 3  (loss of hydrogen bromide)
C=C1OC(=O)CCC(Br)=C1F	225 ± 3	-51 ± 3  ([3,3] sigmatropic shift)
C#C/C(F)=C(/Br)CCC(=O)O	290 ± 3	21 ± 3
CC#CF.O=C1CC=C(Br)O1	302 ± 3	171 ± 3
C=C=C(F)/C(Br)=C/CC(=O)O	326 ± 9	23 ± 3
O=C1C[C@H]2CC=C(F)[C@@]2(Br)O1	438 ± 3	-138 ± 3

---

C#C/C(O)=C/N.C=CC(C)(N)Cl
C#CC(O)C=[NH2+].C=CC(C)=N.[Cl-]	114 ± 4	8 ± 4  (loss of chloride)
C[C@](N)(Cl)[C@@H]1CC=C=C(O)[C@@H]1N	123 ± 4	-63 ± 4  ([4+2] cycloaddition)
C#CC(=O)[C@H](N)CC[C@](C)(N)Cl	140 ± 4	-121 ± 4  (addition)

---

CCO/C(F)=C/C=O
C=C.O=CCC(=O)F	165 ± 2	5 ± 2  (loss of ethylene)
C[C@H]1O[C@@]1(F)/C=C\O	252 ± 2	26 ± 2
CCC(C=O)C(=O)F	262 ± 9	-105 ± 2  ([1,3] shift of a group)
CCOC(F)=C=CO	277 ± 2	121 ± 2  ([1,3] hydrogen shift)

---

C=C(C)C(C)(C=N)NO
C=C(C)/C(C)=C/N.N=O	171 ± 3	112 ± 3
C=C(C)[C@]1(C)[C@@H](N)N1O	226 ± 3	46 ± 3
C[C@H]1CON[C@]1(C)C=N	341 ± 3	-37 ± 3
C=C(C)C(O)(C=N)NC	363 ± 3	-132 ± 3

---

CCCC(N)=S.CP1=[O+]OC=1[S-]
CCCC(=N)SSC1OOP1C	142 ± 4	-12 ± 4  (addition)

---

C=C(S)[SiH2]C.OC1=NNCO1
C=C(S)[SiH2]C.O=C1NNCO1	20 ± 3	-60 ± 3
C[SiH2]C(C)(S)N1NCOC1=O	73 ± 3	-158 ± 3  (addition)
C[SiH2]C(C)=[SH+].OC1=N[N-]CO1	186 ± 9	142 ± 9  (hydrogen transfer between molecules)
C/[SiH]=C(/S)CC1(O)NNCO1	208 ± 4	12 ± 3  (addition)
C[SiH2]C(S)COC1=NNCO1	211 ± 3	-47 ± 3  (addition)

---

C=C(N)C(C)(C)C1(C)CCN1
CC(C)=C(C)N.CC1=CCN1	271 ± 3	112 ± 3
C=C(N)C(C)C.C=C1CCN1	367 ± 9	99 ± 3
C.C=C(N)C(C)(C)C1=NCC1	370 ± 9	54 ± 3  (loss of methane)

---

C/C(N)=C(\N)C(C)Cl
C/C=C(/N)C(C)=N.Cl	78 ± 2	56 ± 2  (loss of hydrogen chloride)
CC(=N)[C@H](N)[C@H](C)Cl	269 ± 2	-11 ± 2  ([1,3] hydrogen shift)
C=C(N)/C(N)=C\C.Cl	315 ± 2	69 ± 2  (loss of hydrogen chloride)
C.CC(=N)/C(N)=C\Cl	328 ± 2	71 ± 2  (loss of methane)
CC(=N)C(=N)C(C)Cl.[H][H]	416 ± 2	118 ± 2  (loss of hydrogen)

---

CCC1NC1=S.O=C=NC(S)S
CC[C@H](N)C(=S)S[C@@H](S)N=C=O	105 ± 4	-165 ± 4

---

C1=NC=NSN=1.C=NOC(=C)Br
C=NOC1(Br)CC=NSN1C#N	120 ± 4	-220 ± 4

---

C[C@]1(O)CN[C@H]1O
CC(O)(C=O)CN	184 ± 2	-61 ± 2
CC1(O)C=NC1.O	265 ± 2	73 ± 2  (loss of water)
C=C1CNC1O.O	309 ± 2	81 ± 2  (loss of water)
CNC(O)C(C)=O	311 ± 2	-59 ± 2
CC1=CNC1O.O	334 ± 2	84 ± 2  (loss of water)

---

C=C=C(C=S)OC
C=C1SC=C1OC	100 ± 2	-44 ± 2  (ring closure (ring of 4))
C#C/C(=C\S)OC	132 ± 2	11 ± 2  ([1,5] hydrogen shift)
C=C/C(=C\[S-])[O+]=C	175 ± 2	76 ± 9  ([1,4] hydrogen shift)
C=O.CC#CC=S	222 ± 2	44 ± 2  (loss of formaldehyde)
C=C=C=CS.C=O	247 ± 2	91 ± 2  (loss of formaldehyde)
C#C/C(=C/S)OC	254 ± 2	12 ± 2  ([1,5] hydrogen shift)